Calculated reaction path (gas phase, electronic energies; from a machine-learned potential, ±0.5 kcal/mol)

CN/C(O)=N/CN → C[NH2+]/C([O-])=N/CN ([1,3] hydrogen shift)

16
reactant, positions in Å
C -0.4 1.4 1.9
N -1.2 1.2 0.7
C -0.8 0.3 -0.2
O -1.6 0.1 -1.3
N 0.3 -0.3 -0.1
C 0.8 -1.1 -1.2
N 2.1 -1.6 -1.1
H -0.3 0.4 2.5
H -0.9 2.1 2.5
H 0.6 1.7 1.6
H -2.2 1.0 0.9
H -2.2 0.8 -1.3
H 0.7 -0.6 -2.2
H 0.1 -2.0 -1.3
H 2.2 -2.1 -0.3
H 2.7 -0.8 -1.0

16
transition state, 34.8 kcal/mol above the reactant
C -0.3 1.8 1.5
N -1.3 1.2 0.6
C -0.7 0.2 -0.4
O -1.2 0.7 -1.5
N 0.0 -0.8 0.0
C 0.5 -1.6 -1.1
N 1.9 -2.0 -0.8
H 0.2 1.1 2.1
H -0.8 2.6 2.1
H 0.4 2.3 0.8
H -2.0 0.8 1.2
H -1.6 1.5 -0.6
H 0.5 -1.1 -2.0
H -0.1 -2.5 -1.1
H 2.0 -2.4 0.1
H 2.5 -1.2 -0.8

16
product, 13.2 kcal/mol relative to the reactant
C -0.3 1.8 1.4
N -1.3 1.2 0.5
C -0.8 0.2 -0.7
O -1.2 0.6 -1.8
N -0.0 -0.7 -0.1
C 0.6 -1.6 -1.0
N 1.9 -2.0 -0.6
H 0.3 0.9 1.8
H -0.7 2.4 2.2
H 0.4 2.3 0.8
H -2.0 0.7 1.1
H -1.8 1.9 -0.0
H 0.6 -1.3 -2.0
H -0.0 -2.5 -1.0
H 1.9 -2.3 0.3
H 2.5 -1.2 -0.7

Changing bonds at start, saddle and product (Å; atoms numbered as listed): O4-H12 0.96, 1.32, 2.31; N2-H12 2.28, 1.26, 1.02


C=S([O-])C#N.CO → CS(=O)C#N.C[O-] (hydrogen transfer between molecules)

13
reactant, positions in Å
C -0.9 1.5 -0.7
N -1.6 2.0 0.1
S 0.1 0.8 -2.0
C 1.2 0.0 -1.0
O 0.5 2.0 -2.8
H 1.7 -0.7 -1.6
H 1.8 0.7 -0.4
H 0.4 -1.3 0.2
C -0.8 -1.1 1.8
O 0.1 -1.9 0.9
H -0.9 -1.6 2.7
H -0.3 -0.1 2.0
H -1.7 -0.8 1.3

13
transition state, 12.9 kcal/mol above the reactant
C -0.8 1.2 -1.0
N -1.5 1.9 -0.5
S 0.3 0.3 -2.0
C 1.4 -0.2 -0.7
O 0.9 1.3 -3.0
H 2.2 -0.8 -1.2
H 1.8 0.7 -0.3
H 0.6 -0.8 -0.0
C -0.9 -0.8 1.7
O -0.6 -1.4 0.5
H -1.0 -1.4 2.6
H -0.2 0.0 2.0
H -1.9 -0.2 1.7

13
product, 7.3 kcal/mol relative to the reactant
C -0.8 1.1 -0.7
N -1.5 1.9 -0.2
S 0.3 0.1 -1.7
C 1.6 0.1 -0.4
O 0.8 1.0 -2.7
H 2.4 -0.5 -0.8
H 2.0 1.1 -0.4
H 1.2 -0.3 0.5
C -1.1 -1.0 1.3
O -0.8 -1.2 -0.1
H -1.6 -1.8 1.8
H -0.2 -0.7 1.9
H -1.8 -0.1 1.5

Changing bonds at start, saddle and product (Å; atoms numbered as listed): H8-O10 0.99, 1.46, 2.32; C4-H8 1.99, 1.20, 1.08